Computed reactant, transition state and product (gas phase, no zero-point energy; from a machine-learned potential, ±0.6 kcal/mol)

NC1=CCC(F)=CO1 → N=C1CCC(F)=CO1 ([1,3] hydrogen shift)

Reactant (Å):
N 2.41 -0.26 0.43
C 1.05 -0.13 0.17
C 0.09 0.16 1.05
C -1.34 0.41 0.65
C -1.46 0.15 -0.80
F -2.69 0.27 -1.32
C -0.45 -0.17 -1.60
O 0.84 -0.31 -1.17
H 2.61 -0.39 1.41
H 2.84 -0.96 -0.14
H 0.36 0.25 2.09
H -1.66 1.43 0.88
H -2.03 -0.25 1.19
H -0.56 -0.35 -2.66

Transition state (Å), 62 kcal/mol above it:
N 2.36 -0.08 0.47
C 1.15 -0.19 0.01
C 0.21 -0.01 1.08
C -1.13 0.57 0.68
C -1.41 0.12 -0.71
F -2.69 0.14 -1.11
C -0.50 -0.33 -1.58
O 0.86 -0.36 -1.28
H 1.67 0.22 1.53
H 3.14 -0.54 0.00
H 0.15 -0.93 1.66
H -1.15 1.67 0.72
H -1.93 0.22 1.33
H -0.72 -0.66 -2.58

Product (Å), at -6 kcal/mol:
N 2.52 0.06 0.32
C 1.31 -0.19 0.09
C 0.25 -0.13 1.15
C -1.00 0.61 0.66
C -1.33 0.08 -0.68
F -2.61 0.19 -1.08
C -0.44 -0.50 -1.48
O 0.90 -0.60 -1.16
H 0.69 0.33 2.03
H 3.07 -0.06 -0.53
H -0.03 -1.16 1.39
H -0.83 1.69 0.62
H -1.83 0.43 1.34
H -0.67 -0.91 -2.45

Bond lengths, start to saddle to product (Å; atoms in order): N1–H9 1.01, 1.30, 2.52; C3–H9 2.61, 1.54, 1.08